Calculated relative energies of isomers, eV (electronic energies, gas phase; best shapes found; machine-learned potential, ±0.02 eV)

CB=NCC  0.00
B=NCCC  0.50
CBN1CC1  1.00
C=[N+]1C[BH-]1C  1.83
C[BH2-][N+]1=CC1  3.04
CB[NH+]1[CH-]C1  3.33

---

CC1=C(O)CCN=C1CN  0.00
CC1=C(O)CC=NC1CN  0.15
CC1=C(O)C=CNC1CN  0.16
C[C@@]12C(=O)CCN1[C@H]2CN  0.47
C=C1C(O)=CCNC1CN  0.51
CC1(/C=C/N)NCC=C1O  0.56
C[C@@]12C(O)=CCN1[C@H]2CN  1.01
C[C@@H]1[C@H](CN)N1CC=C=O  1.67
C=C[C@H](O)[C@]1(C)N=C1CN  1.86

---

N=C/C(O)=N/SC=O  0.00
N=C/C(O)=N/OC=S  1.51
N=CC(=O)N1OC1S  2.32

---

C=C[C@@H]1C[C@H](C)O[Si@H](N)C1  0.00
C[C@H]1CC2(CC2)C[Si@@H](N)O1  0.17
C=CC[C@@H](C=C)C[Si@@H](N)O  0.54
C=C(C)O[SiH](N)C/C=C/C  0.57
C=CC(C[SiH2]N)CC(C)=O  1.79

---

C=CC1(CO)C=C([O-])OC1=O  0.00
C=C/C(=C/C(=O)OC)C(=O)[O-]  0.10
C=CC1=C([O-])OC(=O)C1OC  0.19
O=C1OC(=O)[C@@H]2OCC[CH-][C@@H]12  1.78

---

CC(C)(N)NC#CN  0.00
CC(C)(N)N[C]C=N  0.48
CC(C)(N)/N=C\[C]N  0.54
CC(C)([NH3+])N=C=[C-]N  1.92

---

CN(C)C(=O)Cl  0.00
C/N=C(\Cl)OC  0.88
[CH2-]/[N+](C)=C(\O)Cl  2.70

---

NC1CNC(=O)C1  0.00
CC(=O)NCC=N  0.40
NC1CN=C(O)C1  0.50
CNC(=O)CC=N  0.56
NCC1CC(=O)N1  0.79
NC1C=C(O)NC1  1.11
C=NC(=O)CCN  1.18
N=CC(N)CC=O  1.29
O[C@@]12C[C@@H](CN1)N2  1.80
NCC1(N)CC1=O  2.34

---

CC1NC(=O)CS1  0.00
O=C1CSCCN1  0.11
OC1=NCCSC1  0.53
C=CSCC(=N)O  1.14
C=NC(=O)CSC  1.21
N=CCSCC=O  1.43
O=C1CS[CH-]C[NH2+]1  3.80

---

C=C1OC(=O)N(C)C1Br  0.00
C=C/C(Br)=N\C(=O)OC  0.89
C=C1OC(OC)=NC1Br  1.03
C=C=C(Br)NC(=O)OC  1.52
C=C1C(Br)N1C(=O)OC  2.04